Computed reactions and their energies (gas phase, electronic energies; reactants and products apart)

product, reaction energy (kcal/mol)

From C/C(CCl)=N/NC=S
C/C(CCl)=N/N=C/S	+6 ± 1
C=C(C)/N=N/C=S.Cl	+31 ± 1
C/C(=C/Cl)N1NC1S	+31 ± 1
C=C(CCl)NNC=S	+8 ± 1
CC(=C/Cl)/N=[NH+]/C[S-]	+45 ± 2


From CS[C@]1(O)C[C@@]1(Br)N=O
CSC(=O)C/C(Br)=N\O	-44 ± 1
CS.O=NC1(Br)CC1=O	+27 ± 1
CS/C(O)=C(\Br)CN=O	-10 ± 1


From C/C=N/C(O)Cl.CCC(=N)N=N
CC[C@H](N=N)N[C@@H](C)/N=C(\O)Cl	-23 ± 1


From C/C=C(/N)OP.C=CC1(N)OS1
C[C@H](C(=N)OP)[C@@H](C)[C@]1(N)OS1	-37 ± 1
C=C[C@](N)(CC[C@@]1(N)OS1)OP	-22 ± 1